Easiest reactions found, calculated (gas phase, no zero-point energy; products apart; closed-shell steps only; ±0.8 kcal/mol)

O=C=C(Br)C#CCCCC=O

| product | barrier (kcal/mol) | reaction energy (kcal/mol) | kind |
|---|---|---|---|
| O=C=C(Br)C1=C=CCCCO1 | 59 | 11 |  |
| C=CCC#CC(Br)=C=O.C=O | 79 | 34 | loss of formaldehyde |
| O=CC1CCC=C=C(Br)C1=O | 84 | -12 |  |